Isomers, calculated energies in kcal/mol (gas phase, no zero-point energy; best shapes found; from a machine-learned potential, ±0.6 kcal/mol)

C/C=C1/CSCC1=O < C=CC1=C(O)CSC1 < C/C=C1/CSC=C1O < C=C(CC)C(=O)C=S < CC1OC2=C1CSC2 < [CH2-][S+]1CC(=C=O)C1C
0.0, 7.5, 9.8, 20.4, 37.3, 69.7

CSC1=C[C@H]2O[C@@H](F)[C@H]3[C@@H]1[C@H]32 < C=C1C=C(SC)C=CC(F)O1 < CSC1=C[C@]23C[C@@]2(C1)[C@H](F)O3 < CSC1=C[C@H]2CC(=C1)O[C@H]2F < CSC1=CC2=C[C@H](C1)[C@H](F)O2 < CSC1=C[C@H]([C@@H](O)F)CC#C1
0.0, 2.9, 28.0, 33.2, 38.9, 48.2

C/N=C1/NSC1(O)Br < CN(O)C(=N)C(=S)Br < CN1OC(S)(Br)C1=N < CN(O)C1=NC1(S)Br
0.0, 16.3, 25.7, 42.9

C1=NNCOC1 < C/N=N/C=C/O ≈ C=N/N=C\CO < OCC1CN=N1 < C=C/N=N\CO
0.0, 7.3, 7.3, 15.7, 19.3

C=C(C/C=C/S)C(=O)OC < C=C1C[C@H]2[C@@H](S)O[C@@]12OC < C=C=C(OC)OC(S)C=C
0.0, 41.2, 56.3

C/C([SiH3])=C(/C)C=N < C=C([SiH3])C(=C)CN < CC(=[SiH2])/C(C)=C\N < C/C([SiH3])=C1/CC1N
0.0, 5.6, 18.1, 22.1